Calculated reactions (electronic energies, gas phase; relative to separate molecules; closed-shell steps only; machine-learned potential)

reaction, barrier (kcal/mol)
CC1CNC(F)=C1Br>>C[C@H]1C=[NH+][C-](F)[C@H]1Br  65 ± 1
CC1CNC(F)=C1Br>>C[C@H]1C[C@@]1(Br)C(=N)F  67 ± 2
CC1CNC(F)=C1Br>>C[C@H]1C[C@]1(Br)C(=N)F  68 ± 2
CC1CNC(F)=C1Br>>C=[NH+][C-](F)/C(Br)=C\C  76 ± 2
CC1CNC(F)=C1Br>>C[C@H]1CN2[C@H](F)[C@]12Br  78 ± 2
CC1CNC(F)=C1Br>>C.FC1=NCC=C1Br  78 ± 1
CC1CNC(F)=C1Br>>CC1CN=C=C1Br.F  95 ± 1
C=CN(C)/C(=C/O)PN>>C=CN(C)C(C=O)PN  41 ± 1
C=CN(C)/C(=C/O)PN>>C=C[NH+](C)/C(=C/O)[P-]N  53 ± 1
C=CN(C)/C(=C/O)PN>>CC1NP/C(=C\O)N1C  57 ± 1
C=CN(C)/C(=C/O)PN>>C#C.C/N=C(/CO)PN  76 ± 1
C=CN(C)/C(=C/O)PN>>C=CN(C)C(C=O)[PH2]=N  79 ± 1
C/C(N)=C(\F)Br.NCCCNP>>C[C@H](N)[C@@](F)(Br)PNCCCN  36 ± 1
C/C(N)=C(\F)Br.NCCCNP>>C[C@](N)([C@@H](F)Br)N(P)CCCN  47 ± 1
C/C=C/C(=S)C(=O)CN>>C=C/C=C(\S)C(=O)CN  51 ± 1
C/C=C/C(=S)C(=O)CN>>CC/C=C1\SNCC1=O  68 ± 1
C/C=C/C(=S)C(=O)CN>>C/C=C/C(=S)/C(O)=C/N  77 ± 1
OC1(CS)CN1.OC1CC(=S)N1>>O[C@H]1C[C@]([S-])(SC[C@]2(O)CN2)[NH2+]1  32 ± 1
C[C@H]1CN(C)C[C@@H]1O>>CC1=CCN(C)C1.O  72 ± 1
C[C@H]1CN(C)C[C@@H]1O>>CC1C=CN(C)C1.O  72 ± 1
C[C@H]1CN(C)C[C@@H]1O>>CCCN(C)CC=O  85 ± 1
C[C@H]1CN(C)C[C@@H]1O>>CC(C=O)CN(C)C  87 ± 1
C[C@H]1CN(C)C[C@@H]1O>>C[C@@H]1C[C@@H](O)N(C)C1  91 ± 1
CN1C(=N)CS/C1=C/C=C=N>>CN1C(=N)CSC1/C=C\C#N  44 ± 1
CN1C(=N)CS/C1=C/C=C=N>>CN1[C@]23CS[C@]12C=CC(=N)N3  62 ± 1
CN1C(=N)CS/C1=C/C=C=N>>CC(=N)/C=C\C1=NC(=N)CS1  63 ± 1
CN1C(=N)CS/C1=C/C=C=N>>C/N=C1\C=CC(=N)C(=N)CS1  74 ± 1
CN1C(=N)CS/C1=C/C=C=N>>CS/C(=C/C=C=N)N(C)C#N  104 ± 1
C#CC(C)(O)C=S>>CC(O)=C=CC=S  43 ± 1
C#CC(C)(O)C=S>>CC1SC=C=C1O  46 ± 1
C#CC(C)(O)C=S>>Cc1cscc1O  48 ± 1
C#CC(C)(O)C=S>>C#C[C@]1(C)O[C@@H]1S  50 ± 1
C#CC(C)(O)C=S>>C#CC(C)=C=S.O  74 ± 1
C#CC(C)(O)C=S>>C=C1OC1(C)C=S  79 ± 1
C#CC(C)(O)C=S>>C.C#CC(=O)C=S  96 ± 1